Computed reactions, easiest found (gas phase, no zero-point energy; reactants and products apart; closed-shell steps only)

product, barrier, reaction energy (kJ/mol)

O=C1CN2CC12Cl
C=NCC(Cl)=C=O	102 ± 2	-18 ± 2
O=C1CN=C(Cl)C1	231 ± 9	-173 ± 2
O=C1CN=C1CCl	237 ± 9	-59 ± 2
OC1=CN2CC12Cl	357 ± 2	+100 ± 2
C=C1CC1N=O.N/C(Cl)=C/P
C[C@]1([C@H](P)C(=N)Cl)C[C@H]1N=O	134 ± 3	-182 ± 3
C1=CCC1.Nc1ccccc1
NC1=C[C@H]2C=C[C@@H]1[C@H]1CC[C@@H]21	135 ± 3	-23 ± 3
N=C1C=CC=CC1C1CCC1	160 ± 3	-9 ± 3
NC1=C[C@H]([C@H]2C=CC2)CC=C1	223 ± 3	+40 ± 3
N[C@]1([C@H]2C=CC2)C=CC=CC1	231 ± 3	+52 ± 3
NC1(C2C=CC2)C=CCC=C1	300 ± 3	+54 ± 3
Cl.FC1=CCC1
FC1(Cl)CCC1	142 ± 2	-103 ± 2
F[C@H]1CC[C@@H]1Cl	191 ± 2	-98 ± 2
ClC1=CCC1.F	224 ± 2	-22 ± 2
CC/C(F)=C\Cl	311 ± 2	-101 ± 2
CC/C=C(/F)Cl	313 ± 2	-95 ± 2
C#[N+][O-].C=CCC1=CCC1
C=CC[C@]12CC[C@H]1C=NO2	53 ± 3	-222 ± 3
C=CC[C@]12C=NO[C@H]1CC2	59 ± 3	-213 ± 3
C=CC(/C=N\O)C1=CCC1	200 ± 3	-139 ± 3
C=CCC1=CCC1/C=N\O	207 ± 3	-145 ± 3
C=C/C(=C(\Br)CC)C(N)O
C=C/C(C=O)=C(\Br)CC.N	175 ± 3	+30 ± 3
CC=C=C(Br)CC.NC=O	232 ± 3	+43 ± 3
C=C/C(C=N)=C(\Br)CC.O	234 ± 3	+43 ± 3
C=C(OC=S)C1(C)CO1
C=C(OC=S)C(C)C=O	221 ± 9	-71 ± 3
C#CC1(C)CO1.O=CS	233 ± 3	+116 ± 3
CC1=C(OC=S)CCO1	236 ± 3	-89 ± 3
C=C(CO)C(=C)OC=S	256 ± 3	-31 ± 3
C=CC1(C)CO1.O=C=S	320 ± 3	-96 ± 3
C=C(C)C(S)S.CNC=C1CC1
C=C(CC(NC)C1CC1)C(S)S	132 ± 4	-127 ± 4
C=C1CC[C@](C)(C(S)S)[C@@H]1NC	188 ± 4	-231 ± 4
CN(C=C1CC1)C(C)(C)C(S)S	227 ± 4	-79 ± 4
CNC(C1=CC1)C(C)(C)C(S)S	230 ± 4	-28 ± 4
C[C@](N)(C#C[C@H]1CCO1)CO
C=CC#CC(C)(N)CO.C=O	239 ± 9	+29 ± 3
C[C@]1(CO)N/C1=C/[C@H]1CCO1	380 ± 3	+10 ± 3
NC(F)(F)CCCCl
F.N=C(F)CCCCl	206 ± 2	+62 ± 2
F.N/C(F)=C\CCCl	226 ± 2	+102 ± 2
C=CCC(N)(F)F.Cl	253 ± 2	+83 ± 2
Cl.FC1(F)CCCN1	255 ± 3	+38 ± 2
Cl.NC(F)(F)C1CC1	335 ± 2	+103 ± 2
FC(F)=CCCCl.N	337 ± 2	+138 ± 2
CCCCl.N=C(F)F	454 ± 2	+109 ± 2
CS[C@]1(C)OC[C@H]1Br
CS[C@@](C)(Br)[C@@H]1CO1	184 ± 3	+25 ± 2
C=O.CS/C(C)=C/Br	208 ± 2	+61 ± 2
C=CBr.CSC(C)=O	274 ± 2	-12 ± 2
CS/C(C)=C(\Br)CO	354 ± 2	-20 ± 2
C=C(C)[SiH2]OOC(=C)C(C)C
C=C(O[SiH](O)C(=C)C)C(C)C	139 ± 3	-442 ± 3